Computed activation energies (gas phase, no zero-point energy; relative to separate molecules; closed-shell steps only)

reactant: C/C=C/[C:1](=O)[O+:2](C)[BH3-:3]
product: C/C=C/[CH:1]=O.C[O:2][BH2:3]
bonds: broken C1–O2, B3–H4; formed C1–H4
barrier: 89 ± 2 kJ/mol

reactant: C/C=C/C(=O)[O+:1]([CH3:2])[BH3-:3]
product: C/C=C/C(=O)[O:1][BH2:3].[CH4:2]
bonds: broken O1–C2, B3–H4; formed C2–H4
barrier: 245 ± 3 kJ/mol

reactant: C/C=C/C(=O)[O+:1]([CH3:2])[BH3-:3]
product: C/C=C/C(=O)[O:1][CH2:2][BH2:3].[H:4][H:5]
bonds: broken O1–B3, C2–H4, B3–H5; formed C2–B3, H4–H5
barrier: 376 ± 3 kJ/mol

reactant: COC(=O)/[CH:1]=C/c1cccc[cH:2]1.[BrH:3]
product: COC(=O)[CH:1](/C=C1/C=CC=C[CH2:2]1)[Br:3]
bonds: broken Br3–H4; formed C1–Br3, C2–H4
barrier: 143 ± 4 kJ/mol

reactant: COC(=O)/[CH:2]=[CH:1]/c1ccccc1.[BrH:3]
product: COC(=O)[CH:2]([CH2:1]c1ccccc1)[Br:3]
bonds: broken Br3–H4; formed C1–H4, C2–Br3
barrier: 176 ± 4 kJ/mol

reactant: COC(=O)/C=C/c1cc[cH:2][cH:1]c1.[BrH:3]
product: COC(=O)/C=C/C1=C[CH:1]([Br:3])[CH2:2]C=C1
bonds: broken Br3–H4; formed C1–Br3, C2–H4
barrier: 178 ± 4 kJ/mol

reactant: COC(=O)/C=C/c1ccc[cH:1][cH:2]1.[BrH:3]
product: COC(=O)/C=C/C1=CC=C[CH2:1][CH:2]1[Br:3]
bonds: broken Br3–H4; formed C1–H4, C2–Br3
barrier: 186 ± 4 kJ/mol

reactant: COC(=O)/[CH:1]=C/c1cccc[cH:2]1.[BrH:3]
product: COC(=O)[CH:1](/C=C1\C=CC=C[CH2:2]1)[Br:3]
bonds: broken Br3–H4; formed C1–Br3, C2–H4
barrier: 190 ± 4 kJ/mol

reactant: C[O:3][C:2](=O)/[CH:1]=C/c1ccccc1.[BrH:4]
product: C(/c1ccccc1)=[CH:1]\[Br:4].C[OH:3].[O+]#[C-:2]
bonds: broken C1–C2, C2–O3, Br4–H5; formed C1–Br4, O3–H5
barrier: 280 ± 4 kJ/mol

reactant: NC#CC1=[CH:1][CH2:2][O:3][CH2:4]1
product: NC#CC([CH2:1][CH:2]=[O:3])=[CH2:4]
bonds: broken C2–H5, O3–C4; formed C1–H5
barrier: 284 ± 9 kJ/mol

reactant: C([NH2:1])#[C:2]C1=CCOC1
product: C(=[NH:1])=[CH:2]C1=CCOC1
bonds: broken N1–H3; formed C2–H3
barrier: 302 ± 2 kJ/mol